Loss of ethane, calculated (electronic energies, gas phase; closed-shell steps only; ±0.7 kcal/mol)

barrier in kcal/mol
CCC/C(C)=C(/C)N → C=C(C)C(C)=N.CC: 69.6
CC[C@](C)(N)C1=C[C@]1(C)O → CC.CC(=N)C1=CC1(C)O: 104.6
CCS/N=C1\CCC1(C)S → CC.CC1(S)CC=C1N=S: 81.5
CCC(N)CCC1=NN1 → CC.N=CCCC1=NN1: 104.4
CCC(CN)NCC(=O)O → CC.NC/C=N\CC(=O)O: 103.8
CCC(C)(S)CCBr → CC.CC(=S)CCBr: 76.1